Calculated relative energies of isomers, kcal/mol (gas phase, electronic energies; best shapes found)

isomer,energy
C=C(C)/C(O)=C\C,0.0
CC1C(=O)C1(C)C,10.7 ± 0.3
CCC1(C)CC1=O,11.3 ± 0.3
C/C=C1\CC1(C)O,19.7 ± 0.3
C[C@H]1[C@@]2(C)C[C@@]12O,29.3 ± 0.3

isomer,energy
FC(F)(F)c1ccc(/C=N/CS)cc1,0.0
FC(F)(F)c1ccc(CN2CS2)cc1,19.4 ± 1.0
FC(F)(F)c1ccc(/C=[NH+]/C[S-])cc1,24.2 ± 1.0

isomer,energy
CCC(=O)PC,0.0
CC/C(O)=P/C,7.0 ± 0.4
C/C=C(/O)PC,11.7 ± 0.4

isomer,energy
OCC1N=CCO1,0.0
O=CC/N=C/CO,6.0 ± 0.5
O/C=C/N=C/CO,9.5 ± 0.5
O=CCN/C=C/O,11.6 ± 0.5
O/C=C\N1CC1O,25.2 ± 0.5

isomer,energy
C=C/C(=C/CO)OC,0.0
C=C=C(OC)C(C)O,9.3 ± 0.3
C/C=C(/OC)C1CO1,11.6 ± 0.3
C=C1[C@H](C)[C@]1(O)OC,15.1 ± 0.3
COC1=C(CO)C1C,31.6 ± 0.3

isomer,energy
CC(=O)OCC1CCC=NN1,0.0
CC(=O)OCCC1CC=NN1,2.0 ± 0.8
CC(=O)OCCCCC=[N+]=[N-],17.5 ± 0.8
CC(=O)OCCC/C=C/N=N,20.4 ± 0.8
CC(=O)OCCCCC1N=N1,25.1 ± 0.8